Computed reactions and their energies (electronic energies, gas phase; products apart; ±1.9 kJ/mol)

C=C=C(C)[C@@H]1C[C@H:1]2[CH2:2][C@@H:3]1[C:4]2=O → C=C=C(C)C(C[CH:1]=[C:4]=O)[CH:3]=[CH2:2] (rearrangement): broken C1–C2, C3–C4; energy change +41 kJ/mol

C=C=C(C)[C@@H]1C[C@H:1]2[CH2:2][C@@H:3]1[C:4]2=O → C=C=C(C)C(C[CH:1]=[CH2:2])[CH:3]=[C:4]=O (rearrangement): broken C1–C4, C2–C3; energy change +45 kJ/mol

C[C:2](=C=[CH2:1])[C@H:3]1[C@@H]2C[C@@H](C2=O)[CH2:4]1 → C[C:2]#C[CH3:1].O=C1[C@H]2C[C@@H]1[CH:4]=[CH:3]2 (fragmentation): broken C2–C3, C4–H5; formed C1–H5; energy change +125 kJ/mol

C=C=C(C)[C@H]1[C@@H]2C[C@H:2]([CH2:1]1)[C:3]2=O → C=C=C(C)[C@H]1[C@@H]([CH:3]=O)C[CH:2]=[CH:1]1 (rearrangement): broken C1–H4, C2–C3; formed C3–H4; energy change -29 kJ/mol